Computed reactions, easiest found (gas phase, electronic energies; products apart; ±3 kJ/mol)

reaction, barrier, reaction energy (kJ/mol)
C=CCOC(NC)[SiH2]N -> C=CC.CNC(=O)[SiH2]N | 182 | -75
C=CCOC(NC)[SiH2]N -> C[C@H]1CO[C@@H]([SiH2]N)N1C | 222 | -66
C=CCOC(NC)[SiH2]N -> C=CCO/C=N\C.[NH3+][SiH2-] | 239 | 220
C=CCOC(NC)[SiH2]N -> C=CCOC([NH2+]C)[SiH-]N | 245 | 174
C=CCOC(NC)[SiH2]N -> CNC1OCCCN[SiH2]1 | 265 | -43
C=CCOC(NC)[SiH2]N -> CN1CCCOC1[SiH2]N | 425 | -70